Ring closure (ring of 6): 5 computed examples (gas phase, electronic energies; closed-shell steps only; machine-learned potential)

(reaction energy, barrier; kcal/mol)
- C=NC(=C)C#CC(=O)F → C=NC1=C=C=C(F)OC1: 63.2 ± 0.7, 65.6 ± 0.7
- CC#CC(O)=C=C=NN → CC1=C=C(O)C#CN1N: 22.7 ± 0.7, 40.6 ± 0.6
- CC#C/C=C\c1cccc(CO)c1 → CC1=C=CC=C2C=CC=C(CO)C12: 41.3 ± 0.6, 81.0 ± 2.1
- CS(=O)c1cccc(/C=C/CCl)c1 → C[S+]1OC2C=CC1=C[C-]2/C=C/CCl: 75.8 ± 1.0, 85.5 ± 0.9
- C=NC#CC(C)=C=CCC → CC/C=C1/CN=C=C=C1C: 12.1 ± 0.8, 50.1 ± 0.7